[R]C=CC(CF)OC=C ([3,3] sigmatropic shift): calculated barriers for 6 substituents R (electronic energies, gas phase; lowest routes found; machine-learned potential, ±0.03 eV)

R = cyanomethyl: C=COC(/C=C/CC#N)CF → N#CCC(/C=C/CF)CC=O

R,barrier relative to R = H / eV,reaction energy / eV
dimethylphosphino,0.07,-0.72
dihydroxyboryl,0.00,-0.77
cyclobutyl,-0.03,-0.74
H,0.00,-0.84
cyanomethyl,0.00,-0.82
methylsulfinyl,0.18,-0.80
(R = H: 1.25 eV)